Calculated reactions (gas phase, no zero-point energy; closed-shell steps only; ±3 kJ/mol)

Reactant: OCO/C=C/C(O)F
Product: C=O.O=CCC(O)F
Barrier: 153 kJ/mol

Reactant: OCO/C=C/C(O)F
Product: F.O=C/C=C/OCO
Barrier: 164 kJ/mol

Reactant: OCO/C=C/C(O)F
Product: O/C=C/C(F)OCO
Barrier: 193 kJ/mol

Reactant: OCO/C=C/C(O)F
Product: C=O.O/C=C/C(O)F
Barrier: 210 kJ/mol

Reactant: OCO/C=C/C(O)F
Product: C=COCO.O=CF
Barrier: 284 kJ/mol

Reactant: OCO/C=C/C(O)F
Product: O=CCC(F)OCO
Barrier: 300 kJ/mol

---

Reactant: CCC(O)(CCl)CNC
Product: CCC(=O)CCNC.Cl
Barrier: 239 kJ/mol

Reactant: CCC(O)(CCl)CNC
Product: CC/C(=C/Cl)CNC.O
Barrier: 300 kJ/mol

Reactant: CCC(O)(CCl)CNC
Product: C/C=C(/CCl)CNC.O
Barrier: 301 kJ/mol

Reactant: CCC(O)(CCl)CNC
Product: CC/C(=C\Cl)CNC.O
Barrier: 302 kJ/mol

Reactant: CCC(O)(CCl)CNC
Product: C/C=C(\CCl)CNC.O
Barrier: 309 kJ/mol

Reactant: CCC(O)(CCl)CNC
Product: CC/C(=C/NC)CCl.O
Barrier: 327 kJ/mol

Reactant: CCC(O)(CCl)CNC
Product: CC.CNCC(=O)CCl
Barrier: 381 kJ/mol

Reactant: CCC(O)(CCl)CNC
Product: CCC(=O)CCl.CNC
Barrier: 388 kJ/mol

Reactant: CCC(O)(CCl)CNC
Product: CCC(=O)CNC.CCl
Barrier: 393 kJ/mol

Reactant: CCC(O)(CCl)CNC
Product: CC/C(O)=C/NC.CCl
Barrier: 400 kJ/mol

---

Reactant: CCN[C@@H]1[C@@H](C)O[C@H](C)P1C
Product: C=C[C@@H](NCC)P(C)[C@@H](C)O
Barrier: 288 kJ/mol

Reactant: CCN[C@@H]1[C@@H](C)O[C@H](C)P1C
Product: CC/N=C/P(C)C(C)OCC
Barrier: 420 kJ/mol

---

Reactant: CS/C(C)=C(\O)C(C)(N)N
Product: CS/C(C)=C(\O)C(C)=N.N
Barrier: 225 kJ/mol

Reactant: CS/C(C)=C(\O)C(C)(N)N
Product: C.CC(=S)C(=O)C(C)(N)N
Barrier: 255 kJ/mol

Reactant: CS/C(C)=C(\O)C(C)(N)N
Product: C=C(SC)/C(O)=C(\C)N.N
Barrier: 256 kJ/mol

Reactant: CS/C(C)=C(\O)C(C)(N)N
Product: C=C=C(O)C(C)(N)N.CS
Barrier: 344 kJ/mol

Reactant: CS/C(C)=C(\O)C(C)(N)N
Product: C.C=C(SC)C(O)=C(N)N
Barrier: 355 kJ/mol